Calculated relative energies of isomers, kcal/mol (gas phase, electronic energies; best shapes found; machine-learned potential, ±0.6 kcal/mol)

C[C@]12C[C@@]1(C=O)CCC=C2Cl < C=C/C(Cl)=C1\CC/C(=C\O)C1 < C=C/C(Cl)=C(\C)CC(=C)C=O < C=C/C(Cl)=C(\C)[C@H]1C[C@H]1C=O
0.0, 6.2, 11.4, 19.1

C=NC(C)NB(N)O < CC1NCB(O)N1N < CC1N(C)B(O)N1N < CC1NCNN1BO < CC1NCOBN1N < CC(N=N)N(C)BO < C=NC(C)N(N)BO
0.0, 38.3, 42.7, 45.5, 48.6, 54.6, 55.9

C[C@@]12CC[C@@H]1O[C@@H](N)C2 < CC1(CCC=O)CCN1 < C[C@]12CCNO[C@H]1CC2 < C=CONCCC(=C)C < CC1(CCNO)C=CC1
0.0, 13.0, 38.1, 53.5, 57.4

CN(C)C(=S)C=N < CN(C)C1=NC1S < CN(C)C1N=C1S < CN(C)C1(S)C=N1 < [CH]/N=C(\S)N(C)C < C[NH+](C)C1([S-])C=N1
0.0, 28.3, 35.6, 40.7, 51.8, 55.0

CC/C(Br)=C(\C)C(C)CC < C=C(CC)[C@H](C)[C@H](Br)CC < CC[C@H]1C[C@]1(C)[C@H](Br)CC
0.0, 1.6, 4.6

COC1=C(N)SCC1=O < COSCC(N)=C=C=O < COC(=C=O)C1(N)CS1
0.0, 41.1, 42.2

CC(=O)C#C/C(Cl)=C\OCF < CC(=O)C1=C=C(Cl)C(F)OC1 < O=C1C/C1=C/C(Cl)=C\OCF
0.0, 1.7, 16.5

C=C1C=CSC(C)=N1 < C=C1C=CSC(=C)N1 < CC12CC(=N1)C=CS2 < CC1=NC2=CC(C2)S1
0.0, 10.8, 61.2, 61.4

CCC1=CNCC1C < C/C=C1/CNCC1C < C=C1CNCC1CC < CC[C@]12CNC[C@H]1C2 < CCC12CCCN1C2 < C=NC[C@H]1C[C@@H]1CC < C=NCC1(CC)CC1
0.0, 4.6, 6.6, 9.3, 10.7, 24.0, 24.9

C=NC(C)COCC=N < C=N[C@H](C)[C@H](C=N)OC < C=N[C@H](C)[C@H]1OC[C@@H]1N < C=N[C@H](C)[C@H]1[OH+]C[C-]1N
0.0, 0.6, 2.3, 90.5